Calculated reaction path (gas phase, electronic energies; ±0.02 eV)

CONC(=S)NF → CO/N=C1/NS1.F (loss of hydrogen fluoride)

Reactant (Å):
N -0.37 0.56 0.02
C -0.79 -0.61 0.51
S 0.03 -1.64 1.49
N -2.11 -0.94 0.17
O 0.75 1.15 0.53
C 1.90 0.77 -0.25
F -2.53 -0.25 -1.00
H -1.02 1.19 -0.43
H -2.18 -1.92 -0.06
H 2.74 1.25 0.24
H 1.80 1.14 -1.27
H 2.02 -0.31 -0.23

Transition state (Å), 0.98 eV above it:
N -0.32 0.45 0.18
C -0.75 -0.61 0.77
S -0.38 -1.76 1.91
N -1.99 -1.11 0.54
O 0.85 1.05 0.57
C 1.85 0.85 -0.44
F -2.31 0.13 -1.02
H -1.04 0.76 -0.55
H -1.97 -1.81 -0.20
H 2.72 1.39 -0.09
H 1.51 1.27 -1.39
H 2.07 -0.21 -0.55

Product (Å), at -0.65 eV:
N -0.21 -0.08 0.13
C -0.76 -0.79 1.01
S -0.69 -1.53 2.55
N -1.97 -1.46 1.19
O 1.04 0.36 0.55
C 1.58 1.21 -0.46
F -1.12 0.48 -2.35
H -0.84 0.29 -1.48
H -1.95 -2.35 0.70
H 2.54 1.53 -0.09
H 0.93 2.07 -0.62
H 1.70 0.67 -1.40

Bond lengths, start to saddle to product (Å; atoms in order): N1–H8 1.01, 1.08, 1.77; N4–F7 1.43, 2.01, 4.13; S3–N4 2.61, 2.21, 1.87; F7–H8 2.17, 1.50, 0.94